Lowest calculated barriers found (electronic energies, gas phase; reactants and products apart; from a machine-learned potential)

CC(=O)C[C]O

| product | barrier (kJ/mol) | reaction energy (kJ/mol) | kind |
|---|---|---|---|
| C=C(C)O.[C-]#[O+] | 14 ± 1 | -168 ± 1 | loss of carbon monoxide |
| C[C@@]12C[C@]1(O)O2 | 159 ± 1 | 69 ± 1 |  |
| CC(=O)C=C=O.[H][H] | 174 ± 1 | -88 ± 1 | loss of hydrogen |
| C/C(O)=C\[C]O | 245 ± 1 | 15 ± 1 | [1,3] hydrogen shift |

CC(C)(C)C1C=CCC1.CS

| product | barrier (kJ/mol) | reaction energy (kJ/mol) | kind |
|---|---|---|---|
| CS[C@@H]1CCC[C@H]1C(C)(C)C | 186 ± 3 | -93 ± 3 | addition |